Isomers, calculated energies in eV (gas phase, no zero-point energy; best shapes found; machine-learned potential, ±0.02 eV)

C1=CO[SiH2]CC1  0.00
C1C[C@H]2O[Si@H]2C1  0.99
C1=[SiH]OCCC1  1.10
C1=[O+][SiH-]CCC1  2.11

C=CC1=NCOC1=O  0.00
C=Cc1[nH+]coc1[O-]  0.75
C=C=C(C=O)NC=O  1.07
C=C=C1NCOC1=O  1.21
C=C=C(N=C)C(=O)O  1.38
C#CC1=C(O)OCN1  2.19

C=C=CS/C=C(\C)N  0.00
C#CCC(C)(N)C=S  0.12
CC1(N)C=C=CSC1  0.24

C=C1CS/C(=N\NC)C1O  0.00
C=CCS/C(C=O)=N\NC  0.46
C/N=N/[C@]12SC[C@@]1(C)[C@@H]2O  1.31
C=C(C=O)CS[C]NNC  1.77